Loss of hydrogen sulfide: 12 computed examples (gas phase, no zero-point energy; reactants and products apart; closed-shell steps only; ±0.6 kcal/mol)

reaction energy in kcal/mol
COC(S)/C(F)=C/N>>CO/C=C(/F)C=N.S  19
OC/C=C(/[SiH3])CS>>C=C([SiH3])/C=C/O.S  13
C[C@H](S)/C(N)=N\[C@H](N)S>>C/C=C(N)/N=C(/N)S.S  11
BNC(CNCC)SS>>BNC(=S)CNCC.S  13
C/C(=C\C(C)S)CBr>>C=C(/C=C\C)CBr.S  22
CS.N=CS>>C#N.CS.S  7
CC[C@H](O)[C@@H](N)CCS>>C=C[C@H](N)[C@@H](O)CC.S  19
C[C@H](S)[C@H](Br)C(=O)O>>C/C=C(\Br)C(=O)O.S  20
C/C(=C\C(C)S)CBr>>C/C=C\C(C)=C\Br.S  22
CC(C)C(O)(S)CO>>CC(C)C(=O)CO.S  9
CN1[C@H](O)[C@]1(O)S>>CN1C(=O)C1O.S  14
CCC([SiH2]C)C(=O)S>>CCC(=C=O)[SiH2]C.S  24